Isomers, calculated energies in kcal/mol (gas phase, electronic energies; best shapes found; ±0.7 kcal/mol)

O=C(Cl)c1nnco1 < O=c1ocnnc1Cl ≈ N#COC(=N)C(=O)Cl < O=C(Cl)c1n[nH+][c-]o1 < O=C(Cl)[n+]1[c-]ocn1
0, 11, 11, 24, 27

CC(=O)NCC(O)CN=[N+]=[N-] < CC(=O)NCC(O)/C=N/N=N < CC(=O)NCC1CN=[N+]([NH-])O1
0, 13, 41

OC1(O)CCCCP1 < OC(O)P1CCCC1 < OC1OCCCCP1 < C=CCCPC(O)O
0, 3, 19, 27

CN1C(=O)CC(=O)NC1=O < Cn1c(=O)cc(O)[nH]c1=O < CN1C(=O)CC(O)=NC1=O < CN1C(=O)CC(=O)N=C1O < CC(=O)N(C)C(=O)N=C=O < CNC(=O)NC(=O)C=C=O < CN(C(=N)O)C(=O)C=C=O
0, 9, 14, 19, 21, 37, 49

OB(O)N1C=CCC1 < C/C=C\C=N\B(O)O < [O-]B(O)[N+]1=CCCC1 ≈ OB(O)C1C=NCC1
0, 15, 18, 18

CC/C(=C1\BC(C)O1)N(C)N < CCC12[C]OC(C)[BH-]1[N+]2(C)N < C/C=C(/C1=[BH-]C(C)O1)[NH+](C)N
0, 21, 39

C#CN1C(=O)CC(=O)NC1=O < C#Cn1c(=O)cc(O)[nH]c1=O < C#CN1C(=O)CC(O)=NC1=O < C#CN1C(=O)CC(=O)N=C1O ≈ C#CN(C(C)=O)C(=O)N=C=O < C#C/N=C(\O)CC(=O)N=C=O < C#CNC(=O)NC(=O)C=C=O
0, 8, 13, 18, 18, 23, 31

C[C@H]1OCCC[Si@]1(N)O < C[C@]1(N)OCCC[Si@H]1O < CC(=N)[SiH](O)CCCO < C=CC[Si@@H](O)[C@@](C)(N)O < CCCO[C@]1(C)[NH2+][Si@@H]1[O-] < C/C(N)=[Si](/O)CCCO
0, 27, 34, 36, 60, 63

CC(Br)CC(=O)Cl ≈ O=C(Cl)CCCBr < CC(CBr)C(=O)Cl < CC(Br)/C=C(\O)Cl
0, 0, 1, 18

C[C@H](S)C[C@@](O)(F)N(C)C < C[C@H](CS)[C@@](O)(F)N(C)C < C[C@H](S)[CH-][C@@](O)(F)[NH+](C)C
0, 2, 58